Easiest reactions found, calculated (gas phase, electronic energies; products apart; machine-learned potential)

Start: C[C@@H]1NC[C@@H](C(=S)Cl)O1
1. CC(=O)NC/C=C(\S)Cl; activation energy 42.5 ± 0.7 kcal/mol   ΔE = -14.5 ± 0.6 kcal/mol
2. CC1NCC(=C=S)O1.Cl; activation energy 50.4 ± 0.7 kcal/mol   ΔE = 26.6 ± 0.6 kcal/mol
3. C/C=N/CC(O)C(=S)Cl; activation energy 50.8 ± 0.6 kcal/mol   ΔE = 5.8 ± 0.6 kcal/mol
4. C=CNCC(O)C(=S)Cl; activation energy 57.2 ± 0.6 kcal/mol   ΔE = 10.0 ± 0.6 kcal/mol
5. CC1NC/C(=C(\S)Cl)O1; activation energy 59.1 ± 0.6 kcal/mol   ΔE = 0.6 ± 0.6 kcal/mol

* * *

Start: C=C=CN(C)CN
1. C=C[CH-][N+](=C)CN; activation energy 39.2 ± 0.5 kcal/mol   ΔE = 8.5 ± 0.5 kcal/mol
2. C=C/C=N\C.C=N; activation energy 47.0 ± 0.6 kcal/mol   ΔE = 5.0 ± 0.5 kcal/mol
3. C=C=CNC.C=N; activation energy 62.3 ± 0.5 kcal/mol   ΔE = 21.5 ± 0.5 kcal/mol

* * *

Start: C=C(C(C)C)C(N)(N=S)OC
1. C=C(/C(N)=N/S)C(C)C.C=O; activation energy 20.3 ± 2.1 kcal/mol   ΔE = -17.3 ± 2.1 kcal/mol
2. C=C1C(C)(C)[NH+]([S-])C1(N)OC; activation energy 29.5 ± 2.1 kcal/mol   ΔE = -9.4 ± 2.1 kcal/mol